Lowest calculated barriers found (gas phase, no zero-point energy; relative to the pair in contact; products in contact; from a machine-learned potential, ±0.5 kcal/mol)

CC(C)(C)c1ccco1.C[O-]

| product | reaction energy (kcal/mol) | barrier (kcal/mol) |
|---|---|---|
| CC(C)(C)c1cc[c-]o1.CO | 4 | 5 |
| CC(C)(C)c1[c-]cco1.CO | 6 | 7 |
| CC(C)(C)c1c[c-]co1.CO | 8 | 8 |

---

C[O-].Nc1ccc(-c2ccco2)cc1

| product | reaction energy (kcal/mol) | barrier (kcal/mol) |
|---|---|---|
| CO.Nc1ccc(-c2[c-]cco2)cc1 | 6 | 6 |

---

C=C(C)c1ccco1.C[O-]

| product | reaction energy (kcal/mol) | barrier (kcal/mol) |
|---|---|---|
| C=C(C)c1[c-]cco1.CO | 5 | 6 |
| C=C([CH2-])c1ccco1.CO | 6 | 12 |
| C=C(C)C1(OC)C=C[CH-]O1 | 17 | 19 |
| [CH2-]/C(C)=C1/OC=CC1OC | 19 | 21 |